Computed reactions, easiest found (gas phase, no zero-point energy; reactants and products apart; from a machine-learned potential, ±0.7 kcal/mol)

# BO.C1O[C@H]1[C@@H]1CS1

| product | barrier (kcal/mol) | reaction energy (kcal/mol) | kind |
|---|---|---|---|
| OBOCCC1CS1 | 29 | -77 |  |
| C=CC1CS1.OBO | 35 | -63 |  |
| C[C@@H](OBO)[C@@H]1CS1 | 36 | -79 |  |
| C[C@H](SBO)[C@H]1CO1 | 45 | -48 |  |
| O[BH2-][OH+]C/C=C1/CS1 | 68 | -9 |  |

# BO.c1ccc(CC2CS2)cc1

| product | barrier (kcal/mol) | reaction energy (kcal/mol) | kind |
|---|---|---|---|
| OB[C@]1(C[C@H]2CS2)C=CC=CC1 | 40 | +3 | addition |
| OB[C@@H]1C=C[C@@H](C[C@H]2CS2)C=C1 | 45 | +3 | addition |
| OBC1(CC2CS2)C=CCC=C1 | 49 | +3 | addition |
| BO[C@H]1C=C(C[C@@H]2CS2)C=CC1 | 65 | +20 | addition |
| BO[C@H]1C=CC(C[C@H]2CS2)=CC1 | 65 | +20 | addition |

# BO.FC(F)(F)OC1CS1

| product | barrier (kcal/mol) | reaction energy (kcal/mol) | kind |
|---|---|---|---|
| OBSCCOC(F)(F)F | 36 | -50 |  |
| C1CS1.OBOC(F)(F)F | 50 | -48 |  |
| FC(F)F.OBOC1CS1 | 73 | -39 |  |